Lowest calculated barriers found (electronic energies, gas phase; products apart; closed-shell steps only; machine-learned potential)

{"reactant": "CNC1([SiH2]CS)CNNCO1", "reactions_kcal_mol": [{"product": "CN/C(CNNCO)=[SiH]\\CS", "reaction_energy": 30, "barrier": 59, "error": 1}, {"product": "CN/C(CNNCO)=[SiH]/CS", "reaction_energy": 27, "barrier": 61, "error": 1}, {"product": "CNC1([SiH2]CS)[CH-]N[NH2+]CO1", "reaction_energy": 69, "barrier": 73, "error": 1, "type": "hydrogen shift"}, {"product": "CN[C@]1([Si@@H](C)S)CNNCO1", "reaction_energy": -29, "barrier": 74, "error": 1}, {"product": "C/N=C(/OCNNC)[SiH2]CS", "reaction_energy": 5, "barrier": 104, "error": 1}]}


{"reactant": "C=C(C#CC#CCN)CC", "reactions_kcal_mol": [{"product": "C#CC#CC(=C)CC.C=N", "reaction_energy": 25, "barrier": 77, "error": 1}, {"product": "CCC1=CC1=C=C=CCN", "reaction_energy": 33, "barrier": 96, "error": 1}, {"product": "C=C1C=C=C=C(CN)CC1", "reaction_energy": 4, "barrier": 115, "error": 1}]}


{"reactant": "CNCN1CN(C)OCP1C", "reactions_kcal_mol": [{"product": "C=NCN(CNC)P(C)CO", "reaction_energy": -26, "barrier": 58, "error": 1}, {"product": "CNCN1C(NC)OCP1C", "reaction_energy": -36, "barrier": 72, "error": 1}, {"product": "C=NC.CN1CNP(C)CO1", "reaction_energy": 18, "barrier": 73, "error": 1}, {"product": "C.CN1CN(C=N)P(C)CO1", "reaction_energy": -5, "barrier": 94, "error": 2, "type": "loss of methane"}]}


{"reactant": "C[C@H](O)[C@@H]1CC1=C=N", "reactions_kcal_mol": [{"product": "C[C@@H]1OC(N)=C2C[C@H]21", "reaction_energy": 1, "barrier": 57, "error": 1}, {"product": "CC=O.N=CC1=CC1", "reaction_energy": 24, "barrier": 59, "error": 1, "type": "loss of acetaldehyde"}, {"product": "C[C@@H]1OC(=N)[C@H]2C[C@@H]12", "reaction_energy": -41, "barrier": 74, "error": 1}, {"product": "C/C=C1\\CC1=C=N.O", "reaction_energy": 22, "barrier": 78, "error": 1, "type": "loss of water"}, {"product": "C.N=C=C1CC1C=O", "reaction_energy": 12, "barrier": 92, "error": 1, "type": "loss of methane"}]}